Loss of water, calculated barrier (gas phase, electronic energies; closed-shell steps only; machine-learned potential)

(barrier; kJ/mol)
C=C(O)/C(N)=C\S → C=C=C(N)C=S.O: 209 ± 2
CNCC(=O)O → CN1CC1=O.O: 327 ± 2
CC(N)(O)/C(Br)=N/CN → CC(=N)/C(Br)=N/CN.O: 243 ± 3
O=C(O)CNCCO → O.O=C=CNCCO: 352 ± 2
COCNCC(=O)O → COCNC=C=O.O: 348 ± 2
COOC(O)O → COOC=O.O: 180 ± 1
O=C(O)CNOc1ccccc1 → O.O=C=CNOc1ccccc1: 338 ± 4
NCC(O)C#C[SiH3] → N/C=C/C#C[SiH3].O: 307 ± 2
Nc1ccc(NCC(=O)O)cc1 → Nc1ccc(NC=C=O)cc1.O: 332 ± 4
O=CNCC(=O)O → O.O=C=CNC=O: 359 ± 2